Lowest calculated barriers found (gas phase, electronic energies; reactants and products apart; ±0.7 kcal/mol)

reaction, barrier, reaction energy (kcal/mol)
COC(=O)/C=C/C(C)=O.O=[N+]([O-])O>>COC(=O)[C@H]1ON(O)O[C@@H]1C(C)=O  28  -4
COC(=O)/C=C/C(C)=O.O=[N+]([O-])O>>COC(O)(/C=C/C(C)=O)O[N+](=O)[O-]  53  +8
COC(=O)/C=C\Cl.O=CO>>COC(O)(/C=C\Cl)OC=O  17  +7
COC(=O)/C=C\Cl.O=CO>>CO.O=COC(=O)/C=C\Cl  44  +18
COC(=O)/C=C\Cl.O=CO>>CO/C(O)=C/C(Cl)C(=O)O  55  -7